Easiest reactions found, calculated (gas phase, no zero-point energy; relative to separate molecules; products apart, ions in contact; ±3 kJ/mol)

C[Si](C)(C)CCl.[CH2-][S+](C)C
- C[S+](C)CC[Si](C)(C)C.[Cl-]: ΔE = -182 kJ/mol, barrier 202 kJ/mol

CC1CC(=O)/C1=N\O
- CC1CC(O)=C1N=O: ΔE = +74 kJ/mol, barrier 87 kJ/mol

C#CC(S)(CC)CC=O
- C#C[C@]1(CC)C[C@@H](O)S1: ΔE = +8 kJ/mol, barrier 193 kJ/mol
- C=COC=C=C(S)CC: ΔE = +57 kJ/mol, barrier 204 kJ/mol
- CCC1=C=COC(S)C1: ΔE = +80 kJ/mol, barrier 230 kJ/mol
- C=C.C=C=C(S)CC=O: ΔE = +101 kJ/mol, barrier 245 kJ/mol
- C#C/C(S)=C\C.C=CO: ΔE = +112 kJ/mol, barrier 249 kJ/mol
- C=C1SC1(CC)CC=O: ΔE = -60 kJ/mol, barrier 256 kJ/mol
- C#CC(S)(/C=C/O)CC: ΔE = +32 kJ/mol, barrier 284 kJ/mol
- C#CC(=S)CC=O.CC: ΔE = +83 kJ/mol, barrier 337 kJ/mol
- C#CC(=S)CC.CC=O: ΔE = +70 kJ/mol, barrier 346 kJ/mol

C/C=C(/C)PN.CC(=O)C(=N)Cl
- C/C=C(/C)P(N)C(C)(O)C(=N)Cl: ΔE = -73 kJ/mol, barrier 111 kJ/mol
- C/C=C(/C)P(N)NC(Cl)C(C)=O: ΔE = -125 kJ/mol, barrier 134 kJ/mol
- C/C=C(/C)P(C)N.N=C(Cl)C=O: ΔE = +4 kJ/mol, barrier 300 kJ/mol